Loss of hydrogen chloride: 14 computed examples (gas phase, electronic energies; products apart; closed-shell steps only; from a machine-learned potential, ±3 kJ/mol)

(barrier, reaction energy; kJ/mol)
- C[C@H](O)[C@@H](P)[C@](C)(Cl)Br → C=C(Br)[C@H](P)[C@H](C)O.Cl: 191, 69
- O[C@H]1O[C@@H]1NCCl → C=N[C@H]1O[C@@H]1O.Cl: 117, 68
- C/C(N)=C(\C(C)C)C(S)Cl → C/C(N)=C(/C=S)C(C)C.Cl: 94, 7
- CNC(C)(C)C(C)Cl → C=CC(C)(C)NC.Cl: 243, 91
- CCCOC(Cl)CN → CCCO/C=C\N.Cl: 177, 78
- C=C(CC)C(Cl)(CCC)ON → C=C(CC)/C(=C\CC)ON.Cl: 136, 75
- OCC=C=C(Cl)CO → Cl.OC=C=C=CCO: 265, 85
- CCCC(Cl)(Cl)C(C)N → CC/C=C(\Cl)C(C)N.Cl: 206, 69
- CN(N=C=O)OCSCCCl → C=CSCON(C)N=C=O.Cl: 273, 78
- C[C@H]1CCO[C@@]1(C)Cl → C=C1OCCC1C.Cl: 133, 91
- CN(C)N(CBr)C(C)(F)Cl → C=C(F)N(CBr)N(C)C.Cl: 127, 77
- NOCOC(N)(Cl)CBr → Cl.N=C(CBr)OCON: 72, 35
- CNOC(=S)C(=O)Cl → Cl.O=C1CNOC1=S: 289, 25
- C=CC1=C(C)C(N)(Cl)C(=O)O1 → C=CC1=C(C)C(=N)C(=O)O1.Cl: 91, 43